Lowest calculated barriers found (gas phase, no zero-point energy; products apart; ±0.8 kcal/mol)

C=CC(CCO)S/C=C/CO

| product | barrier (kcal/mol) | reaction energy (kcal/mol) |
|---|---|---|
| OCC/C=C/CC(C=S)CO | 32.0 | -2.5 |
| OCC/C=C\CC(C=S)CO | 32.0 | -2.4 |

* * *

C=CC(S/C=C/C=O)C1CC1

| product | barrier (kcal/mol) | reaction energy (kcal/mol) |
|---|---|---|
| O=CC(C=S)C/C=C/C1CC1 | 25.8 | 4.6 |
| C/C=C/C1CC1.O=CC=C=S | 41.7 | 21.3 |
| C/C=C\C1CC1.O=CC=C=S | 43.9 | 22.1 |
| C=CC=C1CC1.O=CCC=S | 54.5 | 35.9 |
| C/C=C/S/C=C/C=O.C1=CC1 | 72.3 | 51.1 |

* * *

C=CC(S/C=C/Br)c1ccncc1

| product | barrier (kcal/mol) | reaction energy (kcal/mol) |
|---|---|---|
| S=CC(Br)C/C=C/c1ccncc1 | 20.7 | -7.5 |
| C=C/C=C1\C=CN=C[C@@H]1[C@@H](Br)C=S | 39.0 | 21.0 |
| C=C/C=C1\C=CN=C[C@@H]1[C@H](Br)C=S | 39.7 | 20.8 |

* * *

C=CC(Br)S/C=C/c1ccc(C)cc1

| product | barrier (kcal/mol) | reaction energy (kcal/mol) |
|---|---|---|
| Cc1ccc(C(C=S)C/C=C/Br)cc1 | 31.9 | 0.2 |